Calculated barriers (gas phase, no zero-point energy; relative to separate molecules)

reaction, barrier (kJ/mol)
CN[C@]1(C)O[C@@H](C)[C@H]1C>>C/C=C(\C)NC.CC=O  150 ± 3
CN[C@]1(C)O[C@@H](C)[C@H]1C>>C/C=C\C.CNC(C)=O  256 ± 3
CN[C@]1(C)O[C@@H](C)[C@H]1C>>CO[C@@H](C)[C@@H](C)C(C)=N  380 ± 3
F/C(Br)=C\C1C[SiH2]1>>FC1(Br)C=CC[SiH2]1  205 ± 2
F/C(Br)=C\C1C[SiH2]1>>F[C]/C=C/C[SiH2]Br  237 ± 2
F/C(Br)=C\C1C[SiH2]1>>C=[SiH]C/C=C(\F)Br  247 ± 9
F/C(Br)=C\C1C[SiH2]1>>F/C(Br)=C\CC=[SiH2]  249 ± 2
F/C(Br)=C\C1C[SiH2]1>>F[C@H](Br)[C@@H]1[C@H]2C[Si@@H]12  286 ± 2
CC(Br)C(=O)Br.CC1(F)CSC1>>C[C@H](Br)C(=O)SC[C@@](C)(F)CBr  224 ± 4
NC12OC=C1CC[SiH2]2>>NC1=C(C=O)CC[SiH2]1  49 ± 2